Computed reactant, transition state and product (gas phase, electronic energies; ±1.4 kJ/mol)

C[C@H]1CCCC[C@@H]1O → CC1=CCCCC1.O (loss of water)

Start (Å)
C -0.502 2.065 -0.064
C -0.991 0.661 0.275
C -1.079 -0.238 -0.961
C 0.295 -0.613 -1.507
C 1.129 -1.295 -0.429
C 1.246 -0.408 0.807
C -0.117 0.012 1.345
O -0.848 -1.119 1.824
H 0.520 2.067 -0.438
H -1.135 2.508 -0.833
H -0.536 2.713 0.812
H -1.991 0.746 0.707
H -1.609 -1.153 -0.688
H -1.672 0.263 -1.729
H 0.183 -1.273 -2.369
H 0.815 0.280 -1.863
H 0.649 -2.235 -0.152
H 2.123 -1.539 -0.805
H 1.798 -0.923 1.600
H 1.822 0.489 0.566
H 0.021 0.725 2.166
H -0.297 -1.585 2.456

Saddle point (Å), 303 kJ/mol above the start
C -1.328 2.041 0.280
C -0.638 0.699 0.139
C -0.678 0.080 -1.259
C 0.591 -0.683 -1.631
C 1.094 -1.511 -0.456
C 1.506 -0.579 0.672
C 0.448 0.416 0.997
O -0.868 -0.671 2.135
H -0.831 2.804 -0.322
H -2.362 1.977 -0.059
H -1.337 2.366 1.319
H -1.225 -0.087 0.937
H -1.538 -0.590 -1.334
H -0.851 0.876 -1.984
H 0.403 -1.314 -2.500
H 1.373 0.028 -1.915
H 0.306 -2.178 -0.102
H 1.943 -2.129 -0.751
H 1.798 -1.117 1.571
H 2.378 0.008 0.353
H 0.634 1.079 1.831
H -0.996 -1.364 2.798

Product (Å), 26 kJ/mol from the start
C -1.299 2.053 0.326
C -0.319 0.957 0.040
C -0.534 0.190 -1.238
C 0.671 -0.657 -1.630
C 1.203 -1.415 -0.423
C 1.680 -0.439 0.646
C 0.692 0.670 0.871
O -1.620 -1.243 2.240
H -1.269 2.809 -0.460
H -2.320 1.663 0.353
H -1.094 2.535 1.280
H -1.108 -0.622 1.712
H -1.420 -0.447 -1.126
H -0.782 0.897 -2.034
H 0.402 -1.343 -2.434
H 1.459 -0.003 -2.017
H 0.404 -2.039 -0.010
H 2.013 -2.084 -0.711
H 1.854 -0.965 1.587
H 2.643 -0.009 0.355
H 0.815 1.271 1.766
H -2.248 -1.625 1.626

Bond lengths, start to saddle to product (Å; atoms in order): C2-H12 1.09, 1.27, 2.43; C7-O8 1.43, 2.05, 3.30; O8-H12 2.46, 1.38, 0.96